[1,5] shift of a group, calculated barrier and reaction energy (gas phase, electronic energies; closed-shell steps only; from a machine-learned potential)

barrier, reaction energy in kcal/mol
S=C(Br)C(Cl)=C=C1CS1 → ClC1=C(Br)SSCC#C1: 26.9 ± 0.8, -9.2 ± 0.6
C=COC1(N)C=CC=C1 → C=COC1C=CC=C1N: 33.7 ± 0.6, -3.2 ± 0.6
NOC(=S)N=C1OCOCO1 → NO/C1=N/C(=O)OCOCS1: 42.2 ± 0.8, -12.6 ± 0.8
C=CC(=C=NCC)OC → CCC/C=C(\C#N)OC: 42.5 ± 2.1, -33.2 ± 0.6
B[C@]1(OC=S)CN[C@@H](O)C1 → O/C=[NH+]\CC1(OC=S)[BH2-]C1: 42.6 ± 0.7, 26.6 ± 0.7
C=C/C=C1\NCC1(N)O → N/C(O)=C1\C=CCCN1: 45.1 ± 2.1, -28.0 ± 0.6
C=C/C=C\[C@H](Cl)[C@@H](C)P → CC(P)/C=C/C=C/CCl: 46.8 ± 0.6, -1.3 ± 0.6
C=COC1(N)C=CC=C1 → C=COC1=CC=CC1N: 49.5 ± 0.6, 0.3 ± 0.6
COC1=CN(C)CC=N1 → COC1=NC(C)CN=C1: 51.2 ± 0.7, -20.8 ± 0.6
C=C=C=C1CN1 → N=C1C#CCC1: 61.8 ± 0.4, 6.5 ± 0.4
C=C(N)C1=C(OC)C1Br → CC/C(N)=C1\C(=O)C1Br: 67.3 ± 0.7, -24.4 ± 0.6
C=N/C=C/C(N)(O)CN → NC/N=C/C=C(\O)CN: 96.2 ± 0.7, -7.5 ± 0.6